Calculated reactions, lowest barriers found (electronic energies, gas phase; from a machine-learned potential)

{
 "reactant": "CPCC(=N)BN1C=CC1",
 "reactions_kcal_mol": [
  {
   "product": "C=C/C=N\\BC(=N)CPC",
   "barrier": 36.4,
   "reaction_energy": -10.7,
   "error": 0.7,
   "type": "ring opening"
  },
  {
   "product": "CPCC(=N)B[N+]1=CC[CH-]1",
   "barrier": 67.5,
   "reaction_energy": 49.0,
   "error": 2.1,
   "type": "[1,2] hydrogen shift"
  },
  {
   "product": "C=CCN=BC(=N)CPC",
   "barrier": 83.5,
   "reaction_energy": -7.3,
   "error": 2.1
  }
 ]
}